Calculated barriers (gas phase, electronic energies; from a machine-learned potential)

From CC(=O)[C@@H]1C=C[C@@H]1F

| product | barrier (kcal/mol) |
|---|---|
| CC(=O)/C=C\C=C\F | 26 ± 1 |
| C/C(O)=C1/C=CC1F | 67 ± 1 |
| O=C1C[C@H]2C[C@@H]1[C@H]2F | 68 ± 2 |
| C=C=O.FC1C=CC1 | 69 ± 1 |
| C=C(O)[C@@H]1C=C[C@@H]1F | 71 ± 1 |
| C.O=C=C1C=CC1F | 87 ± 1 |